Calculated reaction energies (electronic energies, gas phase; relative to separate molecules; products in contact; closed-shell steps only)

reaction, reaction energy (kcal/mol)
BrC#CC1=NCCO1>>C/C=N\C(=O)C#CBr  1.2 ± 0.6
BrC#CC1=NCCO1>>BrC1=C=C=NCCO1  28.6 ± 0.6
BrC#CC1=NCCO1>>BrC#C[C-]1NCC=[O+]1  54.5 ± 2.1
BrC#CC1=NCCO1>>BrC=C=C1N=CCO1  -1.4 ± 0.6
C#CC(=O)C=S.N/C(Br)=C(/O)Cl>>C#C/C(O)=C\[S-].[NH2+]=C(Br)C(=O)Cl  -6.6 ± 0.8
C#CC(=O)C=S.N/C(Br)=C(/O)Cl>>C#CC(=O)[C@@H](S)[C@@](O)(Cl)C(=N)Br  -31.6 ± 0.8
C#CC(=O)C=S.N/C(Br)=C(/O)Cl>>NC(Br)(/C=C/C(=O)C=S)C(=O)Cl  -58.7 ± 0.8
C=COC1CCN=C=C1C>>CC1=CCCN=C1CC=O  -58.5 ± 0.7
C=COC1CCN=C=C1C>>C=CO[C@@H]1CC[C@]1(C)C#N  -39.0 ± 0.7
C=COC1CCN=C=C1C>>C=C1C2=NCC[C@@H]1O[C@H]2C  -16.8 ± 0.7